Computed reactions, easiest found (gas phase, no zero-point energy; reactants and products apart)

C=CC1=C(N(C)N)CCO1
- C/C=C1/OCC[C-]1[N+](C)=N: reaction energy 8.1 ± 0.7 kcal/mol   activation energy 27.7 ± 0.7 kcal/mol  ([1,6] hydrogen shift)
- C=CC(=O)C(C=C)N(C)N: reaction energy 0.8 ± 0.7 kcal/mol   activation energy 69.9 ± 0.7 kcal/mol


C=CC(S)OC(C)=O
- C=CC=S.CC(=O)O: reaction energy 9.7 ± 0.6 kcal/mol   activation energy 26.1 ± 0.6 kcal/mol  (loss of acetic acid)
- CC(=O)OC/C=C/S: reaction energy 0.0 ± 0.6 kcal/mol   activation energy 42.9 ± 0.6 kcal/mol  ([3,3] sigmatropic shift)
- CC(=O)O[C@@H]1S[C@@H]1C: reaction energy -2.9 ± 0.6 kcal/mol   activation energy 54.8 ± 0.6 kcal/mol
- CC(=O)O[C@@H]1S[C@H]1C: reaction energy -3.2 ± 0.6 kcal/mol   activation energy 57.4 ± 0.6 kcal/mol
- C=C=CS.CC(=O)O: reaction energy 26.6 ± 0.6 kcal/mol   activation energy 58.7 ± 0.6 kcal/mol  (loss of acetic acid)
- C=C1O[C@@H](C)[C@@H](S)O1: reaction energy 13.1 ± 0.6 kcal/mol   activation energy 64.3 ± 0.6 kcal/mol
- CC1(O)CC=C(S)O1: reaction energy 2.4 ± 0.6 kcal/mol   activation energy 72.7 ± 0.6 kcal/mol


C1=NC=NNC1.C=C1[C@@H]2[C@@H](C)[C@H]12
- C[C@@H]1[C@@H]2[C@H]1[C@@]21C[C@@H]2CNN1C=N2: reaction energy -28.7 ± 0.8 kcal/mol   activation energy 21.8 ± 0.8 kcal/mol  ([4+2] cycloaddition)
- C[C@@H]1[C@@H]2[C@H]1[C@]21C[C@@H]2CNN1C=N2: reaction energy -25.7 ± 0.9 kcal/mol   activation energy 29.2 ± 0.9 kcal/mol  ([4+2] cycloaddition)


CC1CONC(=C=S)N1
- CC1CON=C([C]S)N1: reaction energy 16.7 ± 0.6 kcal/mol   activation energy 28.5 ± 0.6 kcal/mol  ([1,4] hydrogen shift)
- CC1CONC([C]S)=N1: reaction energy 24.3 ± 0.6 kcal/mol   activation energy 30.6 ± 0.6 kcal/mol  ([1,4] hydrogen shift)
- CC(C=O)NC(=N)C=S: reaction energy -56.2 ± 0.7 kcal/mol   activation energy 33.1 ± 2.1 kcal/mol
- C=CCONC(=N)C=S: reaction energy -2.7 ± 0.6 kcal/mol   activation energy 56.7 ± 0.7 kcal/mol
- CC1C[NH+]([O-])C(=C=S)N1: reaction energy 19.1 ± 0.6 kcal/mol   activation energy 61.4 ± 2.1 kcal/mol  ([1,2] shift of a group)
- C=CCONC(N)=C=S: reaction energy 15.8 ± 0.6 kcal/mol   activation energy 74.1 ± 0.7 kcal/mol